[1,2] hydrogen shift, calculated (gas phase, electronic energies; closed-shell steps only; from a machine-learned potential)

(barrier, reaction energy; kcal/mol)
COC(C[SiH3])/N=N/C(=O)F>>CO/C(C[SiH3])=[NH+]/N=C(\[O-])F  39.8 ± 0.7  -15.4 ± 0.7
CC(=O)Nc1c[n+](C)[c-]n1C>>CC(=O)NC1[C]N(C)[C]N1C  63.9 ± 0.8  +44.9 ± 0.8
C/C(=C/N)C(=N)N(C)C>>CC([C]N)C(=N)N(C)C  66.4 ± 0.6  +36.0 ± 0.6
CC1=NNCC1C>>CC1=[NH+][N-]CC1C  67.2 ± 0.5  +26.4 ± 0.5
C=CNN=C>>C=C[N-][NH+]=C  67.6 ± 0.4  +17.5 ± 0.3
CSN(S)C(C)(F)CO>>[CH2-][SH+]N(S)C(C)(F)CO  75.1 ± 0.6  +49.1 ± 0.6